Calculated reactions, lowest barriers found (gas phase, no zero-point energy; relative to separate molecules; products apart, ions in contact; closed-shell steps only)

product, reaction energy, barrier (kcal/mol)

**O=C1C[SiH2]C(Cl)=N1**
C=C=O.N#C[SiH2]Cl	-8 ± 1	47 ± 1  (loss of ketene)
OC1=C[SiH2]C(Cl)=N1	9 ± 1	68 ± 1  ([1,3] hydrogen shift)
OC1=NC(Cl)=[SiH]C1	26 ± 1	70 ± 1  ([1,5] hydrogen shift)

---

**C=C(CO)PCNC**
C=C(CO)[P-]C[NH2+]C	26 ± 1	40 ± 1  ([1,3] hydrogen shift)
CNC/P=C(/C)CO	-5 ± 1	58 ± 1  ([1,3] hydrogen shift)
C=CPCNC.C=O	21 ± 1	77 ± 1  (loss of formaldehyde)

---

**C=NC(Cl)(C#N)C(=O)OC**
COC1(Cl)OCN=C1C#N	0 ± 1	29 ± 1
C#N.COC(=O)C(Cl)=C=N	19 ± 1	53 ± 1  (loss of hydrogen cyanide)
C#N.CO/C(O)=C(\Cl)C#N	20 ± 1	56 ± 1  (loss of hydrogen cyanide)
COC1(C#N)OCN=C1Cl	4 ± 1	58 ± 1
COC(=O)C1=NCN=C1Cl	-16 ± 1	62 ± 1
C#N.C#[N+]/C(Cl)=C(/[O-])OC	52 ± 1	62 ± 1  (loss of hydrogen cyanide)
CO[C@]1(O)C=N[C@@]1(Cl)C#N	25 ± 1	84 ± 1
CC/N=C(\Cl)C#N.O=C=O	-29 ± 1	89 ± 1  (loss of carbon dioxide)

---

**[BH3-][n+]1ccc(CN=C=S)cc1**
BN1C=CC(CN=C=S)C=C1	-7 ± 1	62 ± 1  ([1,5] hydrogen shift)

---

**C=COC(F)=S.COC1(C)CN1**
C=C[NH+]1CC1(C)OC.O=C(F)[S-]	-20 ± 1	33 ± 1  (substitution at carbon)

---

**F[C@]12C[C@H]1OCS2**
C=C1SCOC1F	-22 ± 1	44 ± 1
C=C(F)C=O.C=S	12 ± 1	47 ± 1
CC1=C(F)SCO1	-12 ± 1	67 ± 1
OCSC1(F)C=C1	23 ± 1	78 ± 1
C1=C2SCOC12.F	44 ± 1	82 ± 1  (loss of hydrogen fluoride)
C1OC2=C(C2)S1.F	49 ± 1	82 ± 1  (loss of hydrogen fluoride)
FC1=CC1OCS	38 ± 1	83 ± 1
FC1=CCOCS1	-14 ± 1	93 ± 1

---

**C=C(S)COC.CN/N=C\CS**
CNN(CCS)CC(=S)COC	-10 ± 1	30 ± 1  (addition)

---

**CC1=C(C)C(O)(C#N)O1**
CC(=O)/C(C)=C(/O)C#N	-22 ± 1	20 ± 1  (ring opening)
C/C(O)=C(\C)C(=O)C#N	-30 ± 1	42 ± 1
CC(=O)C(C)C(=O)C#N	-25 ± 1	44 ± 1
CC#CC.N#CC(=O)O	6 ± 1	57 ± 1  (retro-[2+2] cycloaddition)
C/C=C(\C)OC(=O)C#N	-20 ± 1	69 ± 2

---

**C=N[C@](C)(OCC)[C@H](O)CBr**
C=NC(=C)C(O)CBr.CCO	20 ± 1	68 ± 1  (loss of ethanol)
C=NC(C)(/C=C\Br)OCC.O	18 ± 1	75 ± 1  (loss of water)
[CH]N[C@](C)(OCC)[C@H](O)CBr	38 ± 1	85 ± 1  ([1,2] hydrogen shift)
C=O.CC/N=C(\C)C(O)CBr	10 ± 1	91 ± 1  (loss of formaldehyde)
C=NC(C)(C=O)OCC.CBr	18 ± 1	95 ± 1  (loss of bromomethane)

---

**CCOC1(N)S[SiH2]C=C1C**
CC1=C[SiH2]SC1=N.CCO	7 ± 1	51 ± 1  (loss of ethanol)
CCOC1([NH3+])S[SiH]=C[C-]1C	46 ± 1	55 ± 1  ([1,4] hydrogen shift)
C=C.CC1=C[SiH2]SC1(N)O	18 ± 1	71 ± 1  (loss of ethylene)
CCO[C@]12N[C@@]1(C)C[SiH2]S2	14 ± 1	75 ± 1

---

**C=C[C@H]1C(=O)[C@@H](C)C(C)=C1C**
C=C/C(C=O)=C(C)/C(C)=C\C	21 ± 1	55 ± 1

---

**CO[C@]12NC[C@@]1(Cl)O2**
COC1(Cl)NCC1=O	-28 ± 1	4 ± 1
COC(=O)C1(Cl)CN1	-38 ± 1	39 ± 1
COC1=NCC1(O)Cl	-28 ± 1	42 ± 1
COC1(O)NC=C1Cl	-14 ± 1	67 ± 1